Calculated reactions (electronic energies, gas phase; relative to separate molecules; closed-shell steps only)

O=C=C1CC=C1Cl
1. C=CC(Cl)=C=C=O; barrier 37.2 ± 0.5 kcal/mol
2. O=CC1=C(Cl)C=C1; barrier 69.9 ± 0.5 kcal/mol
3. O=C1[C@@H]2C=C[C@]12Cl; barrier 72.1 ± 0.5 kcal/mol

CC(CCN)OS(C)(=O)=O
1. C/C=C/CN.CS(=O)(=O)O; barrier 39.4 ± 0.7 kcal/mol
2. C/C=C\CN.CS(=O)(=O)O; barrier 41.4 ± 0.7 kcal/mol
3. C=CCCN.CS(=O)(=O)O; barrier 43.8 ± 0.7 kcal/mol
4. C=S(=O)(O)OC(C)CCN; barrier 67.3 ± 0.7 kcal/mol
5. CC1CC(N)S(C)(=O)(O)O1; barrier 81.5 ± 0.7 kcal/mol
6. C=N.CC(C)OS(C)(=O)=O; barrier 108.7 ± 0.7 kcal/mol

C#Cc1cnco1
1. [C-]#[N+]/C=C(\O)C#C; barrier 70.2 ± 0.5 kcal/mol
2. C#Cc1c[nH+][c-]o1; barrier 75.6 ± 0.5 kcal/mol
3. C#CC=C=NC=O; barrier 83.4 ± 0.5 kcal/mol

C[C@@H](OCO)[C@H](O)N(C)CO
1. C=O.CN[C@@H](O)[C@@H](C)OCO; barrier 39.7 ± 0.8 kcal/mol
2. C=O.C[C@@H](O)[C@H](O)N(C)CO; barrier 44.9 ± 0.8 kcal/mol
3. CCOCO.CN(C=O)CO; barrier 84.4 ± 0.8 kcal/mol

CC(=N)CCF.NC#CCCCl
1. C=C(CCF)N/C(N)=C/CCCl; barrier 35.7 ± 0.9 kcal/mol
2. N=C(CCF)CC([C]N)CCCl; barrier 50.6 ± 2.2 kcal/mol

CC(C)=C1CNNC1=O
1. C=C(C)C1=C(O)NNC1; barrier 38.9 ± 0.7 kcal/mol
2. CC(C)=C1CNN=C1O; barrier 50.8 ± 0.6 kcal/mol

CC1=C(N)NOC1
1. CC(C=O)C(=N)N; barrier 35.5 ± 2.1 kcal/mol
2. Cc1conc1N.[H][H]; barrier 51.0 ± 0.5 kcal/mol
3. CC1=C([NH-])[NH2+]OC1; barrier 59.3 ± 0.5 kcal/mol

C/N=C(\C)C(F)SC
1. C=S.CN/C(C)=C/F; barrier 42.3 ± 0.6 kcal/mol
2. CN/C(C)=C(/F)SC; barrier 59.3 ± 0.6 kcal/mol